[1,2] shift of a group, calculated reaction energy and barrier (gas phase, electronic energies; closed-shell steps only; machine-learned potential)

reaction energy, barrier in kcal/mol
BC(O)(CN)C(C)(C)C>>CC(C)(C)[BH2-]C(=[OH+])CN  +6 ± 1  17 ± 1
CC[C@H]1B[C@H](C)C(=C=N)N1C>>CC[BH-]1C=[N+](C)C(=C=N)C1C  +1 ± 1  16 ± 1
C=C(C)C(C)PCO>>C=C(C)C(C)[PH](=C)O  0 ± 1  69 ± 1
CC/C(C)=C1/NC(C)ONS1>>CC/C(C)=C1/NC(C)OS1=N  -14 ± 1  43 ± 2
C/[O+]=C/C#N>>[C-]#[N+]/C=[O+]/C  +11 ± 1  52 ± 1
COC1([O-])C=CC(=O)C(P(C)C)=C1>>COC1C=C([O-])C(P(C)C)=CC1=O  -2 ± 1  9 ± 1
CSN=C=C=O>>C[N+](=S)C#C[O-]  +8 ± 1  71 ± 2
CCC1CCCNO1>>CCC1CCC[NH+]1[O-]  +15 ± 1  60 ± 2
C=C(/C=N/OC)CC(=O)Cl>>C=C(/C=[N+](\C)[O-])CC(=O)Cl  +8 ± 1  76 ± 1
COC#CC#N>>[C-]#[N+]C#COC  +31 ± 1  67 ± 1
CC(=O)N(N)OO>>CC(=O)[N+](N)([O-])O  -8 ± 1  23 ± 2
O[C@]12CS[C@H]1S2>>OC12[CH-][S+]1SC2  +26 ± 1  46 ± 2